Substituent effects on [R]c1ncccn1 ([1,2] hydrogen shift), calculated (gas phase, no zero-point energy; closed-shell steps only; lowest routes found; ±0.6 kcal/mol)

R = trifluoromethyl: FC(F)(F)c1ncccn1 → FC(F)(F)c1ncc[c-][nH+]1

barrier, reaction energy (kcal/mol)
R = isopropyl, 88.0, 41.5
R = 4-aminophenyl, 88.1, 42.8
R = methoxy, 88.7, 41.3
R = chloromethyl, 89.0, 42.0
R = hydroxy, 89.4, 42.6
R = trifluoromethyl, 90.2, 43.7
R = trifluoromethoxy, 90.7, 44.4
R = fluoro, 91.3, 45.4